Calculated start, saddle point and product (gas phase, electronic energies; ±3 kJ/mol)

N/C(=N\O)[C@H](Br)[C@@H](N)N=O → NC1=NO[C@](N)(NO)[C@@H]1Br

Reactant (Å):
N 2.2 -0.6 0.2
C 1.1 0.1 0.2
N 0.8 1.1 0.9
O 1.9 1.4 1.8
C 0.0 -0.3 -0.8
Br 0.5 0.4 -2.5
C -1.4 0.1 -0.4
N -2.4 -0.3 -1.4
N -1.9 -0.6 0.9
O -1.1 -1.4 1.3
H 2.8 -0.4 1.0
H 2.2 -1.6 -0.0
H 1.7 2.2 2.2
H 0.0 -1.4 -0.9
H -1.4 1.2 -0.1
H -2.2 0.1 -2.3
H -3.3 -0.1 -1.1

Transition state (Å), 139 kJ/mol above it:
N 2.2 -0.7 0.4
C 1.0 -0.1 0.1
N 0.6 1.0 0.6
O 1.4 1.4 1.7
C 0.0 -0.6 -0.9
Br 0.5 0.1 -2.7
C -1.3 -0.1 -0.4
N -2.3 0.2 -1.4
N -1.7 -0.7 0.7
O -0.8 -1.4 1.3
H 2.7 -0.4 1.2
H 2.3 -1.7 0.1
H 1.3 2.4 1.7
H 0.1 -1.7 -1.0
H -0.6 0.9 0.4
H -2.2 1.1 -1.7
H -3.2 0.1 -0.9

Product (Å), at -74 kJ/mol:
N 1.9 -0.9 0.5
C 0.6 -0.2 0.3
N 0.9 1.2 0.5
O 1.4 1.4 1.8
C -0.1 -0.4 -1.0
Br 0.4 0.8 -2.4
C -1.5 -0.4 -0.6
N -2.5 -0.3 -1.5
N -1.6 -0.5 0.7
O -0.3 -0.7 1.3
H 2.3 -0.6 1.4
H 1.7 -1.9 0.5
H 2.2 1.9 1.6
H 0.2 -1.4 -1.4
H -0.1 1.7 0.6
H -2.4 0.3 -2.3
H -3.4 -0.2 -1.0

Changing bonds at start, saddle and product (Å; atoms numbered as listed): C7–H15 1.09, 1.46, 2.77; C2–O10 2.86, 2.52, 1.46; N3–H15 2.47, 1.27, 1.02